Computed reactant, transition state and product (gas phase, no zero-point energy; from a machine-learned potential, ±0.03 eV)

O=C1[C@H](P)[C@H]2O[C@@]12F → O=C(F)C(=O)C1CP1

12
reactant, positions in Å
O -0.07 2.18 1.13
C 0.24 1.10 0.71
C 0.28 0.45 -0.71
P -1.34 0.71 -1.58
C 0.52 -0.88 -0.00
O 1.75 -0.70 0.75
C 0.55 -0.26 1.33
F 0.24 -0.69 2.54
H 1.11 0.78 -1.33
H -2.15 0.16 -0.56
H -1.30 -0.49 -2.32
H 0.24 -1.88 -0.28

12
transition state, 1.72 eV above the reactant
O 0.65 2.33 0.99
C 0.46 1.22 0.63
C 0.31 0.58 -0.78
P -1.48 0.46 -1.25
C 0.07 -0.75 -0.16
O 1.53 -0.74 1.50
C 0.40 -0.21 1.30
F -0.59 -0.37 2.24
H 1.02 0.76 -1.58
H -1.37 -0.73 -0.25
H -1.25 -0.34 -2.39
H 0.32 -1.72 -0.58

12
product, -1.98 eV relative to the reactant
O 1.13 2.10 0.54
C 0.51 1.07 0.52
C 0.23 0.32 -0.72
P -1.51 -0.35 -1.02
C 0.12 -1.18 -0.79
O -0.73 -0.46 1.94
C -0.05 0.50 1.83
F 0.31 1.23 2.88
H 0.68 0.81 -1.57
H 0.20 -1.72 0.14
H -1.39 -0.21 -2.43
H 0.59 -1.64 -1.64

Changing bonds at start, saddle and product (Å; atoms numbered as listed): P4-H10 1.41, 1.56, 2.48; C5-O6 1.46, 2.21, 2.95; C5-C7 1.47, 1.59, 3.12; P4-C5 2.91, 2.24, 1.84; C5-H10 2.91, 1.44, 1.08